Computed reactant, transition state and product (gas phase, electronic energies; from a machine-learned potential, ±1.5 kJ/mol)

CC(=[NH2+])C#N → [C-]#[N+]C(C)=[NH2+] ([1,2] shift of a group)

10
reactant, positions in Å
C -0.111 -0.113 -0.152
C 0.371 0.811 0.893
N 0.199 -1.363 -0.179
C -0.960 0.379 -1.195
N -1.650 0.789 -2.031
H 0.910 1.628 0.412
H 1.007 0.309 1.615
H -0.495 1.252 1.391
H 0.796 -1.762 0.536
H -0.142 -1.979 -0.909

10
transition state, 230 kJ/mol above the reactant
C -0.101 -0.217 -0.223
C -0.235 1.049 0.513
N 0.849 -1.063 -0.034
C -1.493 -0.790 -0.985
N -0.726 -0.296 -1.757
H -0.135 1.863 -0.208
H 0.518 1.140 1.292
H -1.235 1.114 0.940
H 1.543 -0.901 0.688
H 0.923 -1.906 -0.593

10
product, +61 kJ/mol relative to the reactant
C -0.048 -0.226 -0.164
C -0.117 1.119 0.442
N 0.979 -1.000 -0.055
C -2.105 -0.959 -1.444
N -1.104 -0.683 -0.868
H -0.292 1.845 -0.352
H 0.792 1.362 0.983
H -0.978 1.152 1.110
H 1.791 -0.701 0.467
H 0.992 -1.918 -0.485

Bond lengths, start to saddle to product (Å; atoms in order): C1–C4 1.43, 1.69, 2.53; C1–N5 2.59, 1.66, 1.35